Calculated reactions, lowest barriers found (electronic energies, gas phase; reactants and products apart; closed-shell steps only; from a machine-learned potential)

Br.N#Cc1ccc(COO)cc1
- N#CC1=CC=C(COO)C(Br)C1: activation energy 41.7 ± 0.9 kcal/mol; ΔE 9.1 ± 0.9 kcal/mol
- N#CC1=CC=C(COO)CC1Br: activation energy 42.6 ± 0.9 kcal/mol; ΔE 8.9 ± 0.9 kcal/mol
- N#CC1=C[C@@H](Br)[C@H](COO)C=C1: activation energy 43.6 ± 0.9 kcal/mol; ΔE 14.1 ± 0.9 kcal/mol
- N#C[C@@H]1C=CC(COO)=C[C@H]1Br: activation energy 46.5 ± 0.9 kcal/mol; ΔE 16.9 ± 0.9 kcal/mol
N#CC1(CN)OC1=S
- N#CC1(CN)SC1=O: activation energy 18.4 ± 0.6 kcal/mol; ΔE -18.7 ± 0.6 kcal/mol
- N#CC(=O)CN.[C-]#[S+]: activation energy 36.5 ± 0.6 kcal/mol; ΔE 20.4 ± 0.6 kcal/mol
- N#CC(=O)C(=S)CN: activation energy 39.6 ± 0.6 kcal/mol; ΔE -15.9 ± 0.6 kcal/mol
NC(=O)C1(O)CNS1
- NC(=O)C(=O)CNS: activation energy 30.8 ± 2.1 kcal/mol; ΔE -8.3 ± 0.6 kcal/mol
- NC(=O)C(=[OH+])CN[S-]: activation energy 35.0 ± 2.1 kcal/mol; ΔE 26.2 ± 2.1 kcal/mol
- N=C(O)C1(O)CNS1: activation energy 50.6 ± 0.6 kcal/mol; ΔE 15.9 ± 0.6 kcal/mol
- C=N.NC(=O)C(O)=S: activation energy 52.7 ± 2.1 kcal/mol; ΔE -2.3 ± 0.6 kcal/mol
- CNSC(=O)C(N)=O: activation energy 84.1 ± 0.6 kcal/mol; ΔE -16.2 ± 0.6 kcal/mol
CC1ON=C1Cl.CN(O)C1CN1
- C[C@@H]1ON=C1ON(C)[C@@H]1CN1.Cl: activation energy 51.1 ± 0.8 kcal/mol; ΔE -5.8 ± 0.8 kcal/mol
NSN1CCC(=O)C1
- OC12CCN(C1)SN2: activation energy 53.4 ± 0.6 kcal/mol; ΔE 9.8 ± 0.6 kcal/mol
- NS.O=C1C=NCC1: activation energy 55.1 ± 0.6 kcal/mol; ΔE 15.2 ± 0.6 kcal/mol
- NSN1CC=C(O)C1: activation energy 77.2 ± 0.6 kcal/mol; ΔE 12.4 ± 0.6 kcal/mol
- NSN1C=C(O)CC1: activation energy 79.7 ± 0.6 kcal/mol; ΔE 12.8 ± 0.6 kcal/mol
- C=C(O)C/C=N/SN: activation energy 80.2 ± 2.1 kcal/mol; ΔE 16.9 ± 0.6 kcal/mol
- C=NCCC=O.N=S: activation energy 83.6 ± 0.6 kcal/mol; ΔE 55.8 ± 0.6 kcal/mol
CCCN(S)C#N
- C=CC.N=C=NS: activation energy 54.8 ± 0.5 kcal/mol; ΔE 25.1 ± 0.5 kcal/mol
- CCCN([S-])C#[NH+]: activation energy 59.5 ± 0.6 kcal/mol; ΔE 24.0 ± 0.5 kcal/mol